Lowest calculated barriers found (gas phase, no zero-point energy; products apart; machine-learned potential, ±0.6 kcal/mol)

reaction, reaction energy, barrier (kcal/mol)
CCC(P)OC(=O)S>>CCC(P)OC(O)=S,9.7,36.3
CCC(P)OC(=O)S>>CCC=P.O=C(O)S,14.3,40.8
CCC(P)OC(=O)S>>CCC(O)P.O=C=S,1.6,40.9
CCC(P)OC(=O)S>>C/C=C\P.O=C(O)S,14.8,48.9
CCC(P)OC(=O)S>>CC[C@@H]1O[C@@H](S)OP1,2.8,83.4
CCC(P)OC(=O)S>>CC[C@@H]1O[C@H](S)OP1,4.5,84.4